Isomers, calculated energies in eV (gas phase, electronic energies; best shapes found)

isomer,energy
C[C@@H]1CCCO[Si@]1(C)CS,0.00
C[Si@H]1OCCC[C@]1(C)CS,0.42 ± 0.03
C[Si@H](S)C[C@@]1(C)CCCO1,0.81 ± 0.03
CC[Si@H](S)[C@@]1(C)CCCO1,1.18 ± 0.03
C[C@@H](CCC=O)[Si@H](C)CS,1.87 ± 0.03
C[Si@H](CS)[C@@]1(C)CCCO1,1.87 ± 0.03
C/C(=C/CCO)[SiH](C)CS,2.18 ± 0.03

isomer,energy
C[C@@]12CC[C@@H]1CNC2,0.00
C=CCCCCN=C,0.59 ± 0.02
C=NC[C@H]1CC[C@@H]1C,0.63 ± 0.02

isomer,energy
C=C=C1C2C=CC(=O)N12,0.00
C=C=C1OC2=NC1C=C2,3.26 ± 0.09
C=C=C1O[C@]23C=C[C@]12N3,3.49 ± 0.09

isomer,energy
C[C@@H]1N[C@@]2(C)CS[C@@H]1C2,0.00
C[C@H]1C=C[C@](C)(CS)N1,0.63 ± 0.03
C=CC(C)/N=C(/C)CS,1.21 ± 0.03
C=C/C=C\C(C)(N)CS,1.22 ± 0.03
CC1=C[CH-]C(C)(CS)[NH2+]1,2.59 ± 0.03